Isomers, calculated energies in eV (electronic energies, gas phase; best shapes found)

C1=CC(C2CO2)C=C1  0.00
C#CCC/C=C\C=O  0.43 ± 0.01
C#CC/C=C/CC=O  0.51 ± 0.01
C#C/C=C/C=C\CO  0.75 ± 0.01
C#CC/C=C/C1CO1  1.42 ± 0.01
C#CCC=C=CCO  1.47 ± 0.01
C=C1CC1/C=C1\CO1  1.94 ± 0.01
C1=CC1/C=C/C1CO1  2.29 ± 0.01

---

NC(=O)/C=C/Cc1ccccc1  0.00
NC(=O)/C=C/C=C1/C=CC=CC1  1.06 ± 0.04
NC(=O)/C=C/C=C1\C=CC=CC1  1.13 ± 0.04
N=C1OC1CCc1ccccc1  1.69 ± 0.04

---

C[C@]12SCCN1CC[C@@H]2Br  0.00
CC1(Br)C=CCN1CCS  0.51 ± 0.03
C=CC(Br)/C(C)=N/CCS  1.19 ± 0.03

---

O=C(O)CC1CCC(=O)O1  0.00
O=C(O)C/C=C/CC(=O)O  0.42 ± 0.02
O=C(O)C/C=C/C=C(O)O  1.26 ± 0.02
O=C(O)CC1=CCC1(O)O  1.63 ± 0.02

---

C=C(F)SC  0.00
CS/C=C\F  0.08 ± 0.02
CS[C]CF  1.76 ± 0.02

---

NCCCc1cccs1  0.00
C1=CSC2(C1)CCCN2  0.27 ± 0.03
C1=C[C@H]2NCCC[C@@H]2S1  0.35 ± 0.03
N[C@H]1CC[C@@]12C=CCS2  0.88 ± 0.03
NC[C@H]1C[C@]12C=CCS2  1.18 ± 0.03
C=C=CC(=S)CCCN  1.96 ± 0.03

---

O=C1CC(C(=S)S)CO1  0.00
O=C1CC(CO)C(=S)S1  0.03 ± 0.03
O=C1CC(=C(S)S)CO1  0.28 ± 0.03
O[C@]12C[C@H](CO1)C(=S)S2  0.40 ± 0.03
OC1=CC(C(=S)S)CO1  1.02 ± 0.03
O=CCC(C=O)C(=S)S  1.08 ± 0.03
C=C1OCC=C(S)SO1  2.16 ± 0.03

---

CCCCC/C(C)=C/CO  0.00
C=C(CCO)C(CC)CC  0.01 ± 0.02
CCC(CC)/C(C)=C/CO  0.03 ± 0.02
CC[C@H]1CC[C@]1(C)CCO  0.11 ± 0.02

---

NC[C@@H]1CN2OCO[C@@H]1O2  0.00
NCC1C[NH+]([O-])OCC1=O  0.14 ± 0.03
NC[C@H](C[N+](=O)[O-])[C@H]1CO1  0.35 ± 0.03
NC[C@H](CON=O)[C@H]1CO1  0.50 ± 0.03
NC[C@@H]1CN(O)O[C@@]12CO2  0.50 ± 0.03
NC[C@H](/C=[N+](/[O-])O)[C@H]1CO1  1.02 ± 0.03
[O-][N+]1(O)CC(C2CO2)CN1  1.60 ± 0.03
NC[C@@H]1C[N+](=O)O[C@H]1C[O-]  2.43 ± 0.09
[NH2+]=C[C@H](CN([O-])O)[C@H]1CO1  2.64 ± 0.09

---

CS(=O)(=O)/C=C/ON=O  0.00
C=S(=O)(O)/C=C/ON=O  2.05 ± 0.03
CS(=O)(O)=C=CON=O  2.22 ± 0.03